Loss of acetone: 4 computed examples (gas phase, no zero-point energy; products apart; closed-shell steps only)

barrier, reaction energy in kcal/mol
CC(C)(O)OC(=O)C=O → CC(C)=O.O=CC(=O)O: 18 ± 1, 9 ± 1
C=C(C)OC(=S)C=N → CC(C)=O.N=C=C=S: 75 ± 2, 34 ± 2
CC(C)(O)C(C)(CCl)ON → CC(C)=O.CC(CCl)ON: 94 ± 1, 12 ± 1
CC(C)(O)CSCF → CC(C)=O.CSCF: 90 ± 1, 13 ± 1